Lowest calculated barriers found (gas phase, no zero-point energy; products apart; closed-shell steps only)

**C=C/C=C\N(C)CCF**

| product | reaction energy (eV) | barrier (eV) |
|---|---|---|
| C/N=C/C=C\CCCF | -0.50 ± 0.03 | 2.55 ± 0.03 |
| CC/C=C\C=N\CCF | -0.56 ± 0.03 | 2.74 ± 0.03 |

**C=CN(C)CNC(C)=O**

| product | reaction energy (eV) | barrier (eV) |
|---|---|---|
| C/C=[N+](/C)C/N=C(/C)[O-] | 1.16 ± 0.03 | 1.66 ± 0.03 |
| C=C[NH+](C)C/N=C(/C)[O-] | 1.73 ± 0.03 | 2.20 ± 0.03 |
| C=CN(C)CNC(=C)O | 1.19 ± 0.03 | 3.05 ± 0.03 |
| CC1=NCN(C)CCO1 | 0.68 ± 0.03 | 3.24 ± 0.03 |
| C=C1NCN(C)CCO1 | 1.04 ± 0.03 | 3.33 ± 0.03 |
| C.C=CN(C)CN=C=O | 0.72 ± 0.03 | 3.82 ± 0.03 |

**C=CN(C)CCF**

| product | reaction energy (eV) | barrier (eV) |
|---|---|---|
| C/C=N/C.C=CF | 0.64 ± 0.02 | 2.57 ± 0.02 |
| C/C=N\C.C=CF | 0.79 ± 0.02 | 2.79 ± 0.03 |
| C=CN(C)C=C.F | 0.28 ± 0.02 | 2.81 ± 0.02 |
| C=CF.C=CNC | 0.83 ± 0.02 | 3.26 ± 0.02 |

**C=CN(C)Cc1ccco1**

| product | reaction energy (eV) | barrier (eV) |
|---|---|---|
| C[CH-]/[N+](C)=C\c1ccco1 | 1.00 ± 0.03 | 2.01 ± 0.03 |
| C=CN=C.Cc1ccco1 | 0.65 ± 0.03 | 3.81 ± 0.09 |

**C=C(C)CN(C)/C=C/C(F)(F)F**

| product | reaction energy (eV) | barrier (eV) |
|---|---|---|
| C=C(C)CC(/C=N\C)C(F)(F)F | -0.06 ± 0.04 | 1.92 ± 0.04 |
| CN1C[C@]2(C)C[C@@H](C(F)(F)F)[C@H]12 | 0.45 ± 0.04 | 3.94 ± 0.04 |
| C.C#CCN(C)/C=C/C(F)(F)F | 1.61 ± 0.04 | 5.28 ± 0.04 |

**CN(C)/C=C\[SiH3]**

| product | reaction energy (eV) | barrier (eV) |
|---|---|---|
| CN1C=C[SiH2]C1.[H][H] | 0.44 ± 0.02 | 3.57 ± 0.02 |